Computed activation energies (gas phase, no zero-point energy; relative to separate molecules; closed-shell steps only)

reaction, barrier (kJ/mol)
N=CC(O)(F)P.OC1=NNCO1>>N[C@H](OC1=NNCO1)[C@](O)(F)P  51 ± 4
N=CC(O)(F)P.OC1=NNCO1>>N=CC(O)(F)[PH3]OCNN=C=O  177 ± 4
C[C@@H]1C[C@H](O)C[C@H](O)C1>>C[C@H]1C=CC[C@@H](O)C1.O  289 ± 2
C[C@@H]1C[C@H](O)C[C@H](O)C1>>C[C@H]1CC=C[C@@H](O)C1.O  304 ± 2
C[C@@H]1C[C@H](O)C[C@H](O)C1>>CC(C)CC(O)CC=O  379 ± 2
C[C@@H]1C[C@H](O)C[C@H](O)C1>>C[C@H](CC=O)C[C@H](C)O  393 ± 2
C=CSCCSC>>C=CSC.CC=S  190 ± 2
C=CSCCSC>>C/C=[S+]\[CH-]CSC  238 ± 2
C=CSCCSC>>C=CSC=C.CS  318 ± 2
C=CSCCSC>>C=C.CSCC=S  327 ± 9
C=CSCCSC>>C#C.CSCCS  376 ± 2
C=CSCCSC>>CS[C@H]1CS[C@H]1C  390 ± 2